Calculated reaction path (gas phase, no zero-point energy; machine-learned potential, ±1.4 kcal/mol)

NC(N)(O)C1(N)CN=N1 → C=C(N)C(N)(N)O.N#N (retro-[2+2] cycloaddition)

18
reactant, positions in Å
N 1.798 -0.214 -0.256
C 0.647 0.270 0.475
N 0.507 -0.370 1.744
O 0.800 1.676 0.631
C -0.640 0.046 -0.328
N -1.761 0.504 0.429
C -0.821 -1.285 -1.075
N -0.658 -0.473 -2.312
N -0.507 0.630 -1.715
H 1.937 -1.197 -0.063
H 2.616 0.281 0.073
H -0.368 -0.107 2.178
H 1.274 -0.110 2.348
H 0.870 2.051 -0.257
H -1.626 1.477 0.678
H -2.617 0.427 -0.101
H -0.052 -2.044 -0.958
H -1.808 -1.735 -0.998

18
transition state, 32 kcal/mol above the reactant
N 1.756 -0.047 -0.506
C 0.661 0.318 0.345
N 0.693 -0.348 1.619
O 0.720 1.723 0.543
C -0.715 -0.031 -0.297
N -1.715 0.476 0.554
C -0.915 -1.483 -0.615
N -0.239 -0.267 -2.465
N -0.613 0.585 -1.746
H 1.670 -1.016 -0.789
H 2.621 0.061 0.008
H -0.110 -0.081 2.175
H 1.530 -0.068 2.114
H 0.924 2.109 -0.316
H -1.541 1.429 0.844
H -2.644 0.359 0.186
H -0.850 -2.176 0.216
H -1.642 -1.715 -1.377

18
product, -58 kcal/mol relative to the reactant
N 1.546 -0.390 -0.505
C 0.635 0.082 0.511
N 1.060 -0.278 1.838
O 0.600 1.507 0.408
C -0.771 -0.455 0.298
N -1.668 0.062 1.244
C -1.092 -1.352 -0.636
N -0.587 1.072 -3.667
N -0.277 1.534 -2.721
H 1.709 -1.380 -0.361
H 2.434 0.077 -0.360
H 0.320 -0.099 2.504
H 1.864 0.281 2.095
H 0.445 1.711 -0.522
H -1.543 1.056 1.373
H -2.630 -0.155 1.037
H -2.110 -1.696 -0.745
H -0.344 -1.749 -1.300

Bond lengths, start to saddle to product (Å; atoms in order): C5–N9 1.51, 1.58, 3.65; C7–N8 1.49, 2.32, 3.91